Calculated reactions (electronic energies, gas phase; ±0.6 kcal/mol)

reaction, barrier (kcal/mol)
C=C=C(Br)[B-]1([SiH2]C)N[NH2+]1 -> CC#CBr.C[SiH2]B1NN1 | 41.5
C=C=C(Br)[B-]1([SiH2]C)N[NH2+]1 -> CC#CBr.C[SiH2][B-]1=N[NH2+]1 | 50.0
C=C=C(Br)[B-]1([SiH2]C)N[NH2+]1 -> C=C=CBr.C[SiH2]B1NN1 | 53.5
C=NC1=NC=C(N)C1 -> C=NC1=CC(N)C=N1 | 33.9
C=NC1=NC=C(N)C1 -> [CH]/N=C1\CC(N)=CN1 | 53.1
C=NC1=NC=C(N)C1 -> C/N=C1\C=C(N)C=N1 | 60.2
C=NC1=NC=C(N)C1 -> C=NC1=NCC(=N)C1 | 73.5
C=NC1=NC=C(N)C1 -> C=NC1CC(=N)C=N1 | 86.1
C=NC1=NC=C(N)C1 -> N[C@H]1C=N[C@]2(C=N2)C1 | 88.6
C/N=C(\C)O[SiH2]C -> C[SiH2]N(C)C(C)=O | 10.4
C/N=C(\C)O[SiH2]C -> C/C=[N+](\C)[SiH](C)[O-] | 74.7